Isomers, calculated energies in kcal/mol (electronic energies, gas phase; best shapes found; machine-learned potential, ±0.6 kcal/mol)

| isomer | energy |
|---|---|
| CCCC(C)PC=O | 0.0 |
| CCC(CC)C(O)=P | 0.2 |
| CC[C@@H](C=O)[C@@H](C)P | 1.3 |
| CC[C@@H]1[C@@H](C)P[C@H]1O | 3.8 |